Computed reactions, easiest found (gas phase, electronic energies; products apart; closed-shell steps only; from a machine-learned potential, ±2 kJ/mol)

reaction, barrier, reaction energy (kJ/mol)
CCP(NC)NS>>C=C.CNPNS  298  131
CCP(NC)NS>>CCNP(S)NC  305  -64
CCP(NC)NS>>CC.CN/P=N\S  309  60
CCP(NC)NS>>C/N=P/NS.CC  339  86
CCP(NC)NS>>C/N=P\NS.CC  346  86
CSC1(C)C[C@H](C)[C@@H](C)C1>>C=C1C[C@H](C)[C@@H](C)C1.CS  276  99
CC1CNOP1>>CC(C=N)P=O.[H][H]  169  -3
CC1CNOP1>>CC(=P)CNO  326  106
CC1CNOP1>>C=NOPCC  442  31